Computed activation energies (electronic energies, gas phase)

reaction, barrier (kcal/mol)
C=C1SC(Br)C(=O)C1=C>>O=C1C2=C(CC2)SC1Br,49.6 ± 0.6
C=C1SC(Br)C(=O)C1=C>>C=c1sc(Br)c(O)c1=C,73.7 ± 0.6
C=C1SC(Br)C(=O)C1=C>>C=C1[S+]=C(Br)C([O-])=C1C,83.9 ± 2.1
C=C1SC(Br)C(=O)C1=C>>C#CC(=C)C(=O)C(S)Br,86.1 ± 2.1